Easiest reactions found, calculated (gas phase, no zero-point energy; products apart; closed-shell steps only; from a machine-learned potential)

reaction, reaction energy, barrier (kJ/mol)
CN1CNC(C)(CN)C1 >> C=NC(C)(CN)CNC  +55 ± 3  261 ± 3
CN1CNC(C)(CN)C1 >> CC1=NCN(C)C1.CN  +65 ± 3  329 ± 9